Loss of carbon monoxide, calculated reaction energy and barrier (electronic energies, gas phase; products apart; closed-shell steps only; from a machine-learned potential)

reaction energy, barrier in eV
O=C1[SiH2]CCC1=S → S=C1CC[SiH2]1.[C-]#[O+]: 0.54 ± 0.02, 1.77 ± 0.02
O=C1C=COC(=O)C1F → O=C[C@H]1C(=O)[C@@H]1F.[C-]#[O+]: 2.04 ± 0.03, 3.01 ± 0.03
NS[C@H]1[C@H](CF)[C@]1(F)C(=O)Br → NS[C@H]1[C@H](CF)[C@]1(F)Br.[C-]#[O+]: 0.50 ± 0.03, 3.61 ± 0.03
C=C(F)/C(PC=O)=C(/C)Cl → C=C(F)C(=P)C(C)Cl.[C-]#[O+]: -0.05 ± 0.03, 1.67 ± 0.03
O=C1OCC=C(Cl)C1=O → O=C1OCC=C1Cl.[C-]#[O+]: -0.25 ± 0.03, 2.31 ± 0.03
CCCSC(O)=C=O → CCCSC=O.[C-]#[O+]: -1.02 ± 0.02, 2.80 ± 0.03
COC(=O)[SiH2]C#CC(C)C → CO[SiH2]C#CC(C)C.[C-]#[O+]: -0.58 ± 0.03, 1.39 ± 0.03
CC1(C)OC(=O)/C1=C\N → CC1(C)O/C1=C\N.[C-]#[O+]: 1.82 ± 0.03, 3.83 ± 0.09
CO[SiH](C)CN(C)C=O → CNC[SiH](C)OC.[C-]#[O+]: 0.84 ± 0.03, 3.72 ± 0.03
O=C(Br)SSCCCl → ClCCSSBr.[C-]#[O+]: 0.34 ± 0.02, 2.28 ± 0.09
NN(P)C1=COO1 → NN(P)C=O.[C-]#[O+]: -4.52 ± 0.02, 2.42 ± 0.02
O=C(F)P1CCN1 → FP1CCN1.[C-]#[O+]: -0.66 ± 0.02, 1.29 ± 0.02